Loss of carbon dioxide, calculated barrier and reaction energy (electronic energies, gas phase; products apart; closed-shell steps only)

(barrier, reaction energy; kJ/mol)
C=C=C1OC(=O)OC(C)NS1 | C=C=C1OC(C)NS1.O=C=O | 108 ± 3 | -62 ± 3
O=C(OF)C1=C2CB2CN1 | FB1CC#CNC1.O=C=O | 134 ± 9 | -560 ± 3
C=C(C)C(C)(CC)OC=O | CCC(C)=C(C)C.O=C=O | 195 ± 2 | -77 ± 2
NCOC#CC1(C(=O)O)CC1 | NCOC=C=C1CC1.O=C=O | 211 ± 3 | 19 ± 3
C=C(C)C(S)(CC)C(=O)O | C=C(C)[C-]([SH2+])CC.O=C=O | 252 ± 3 | 210 ± 3
O=C(O)C=C1CC1 | C=C1CC1.O=C=O | 291 ± 1 | -8 ± 1
O=C1NCCC(F)O1 | NC/C=C\F.O=C=O | 335 ± 2 | 72 ± 2
O=COC1=C(CO)C1 | O=C=O.OCC1=CC1 | 337 ± 1 | -84 ± 1